Calculated relative energies of isomers, kcal/mol (gas phase, no zero-point energy; best shapes found)

CCC/C=C1\[C@H]2C[Si@@H]12 < CCC=C=C=CC[SiH3] < CCCC#CC1C[SiH2]1 < CCCC1=C=C[SiH2]C1 < CCCC1=C=CC[SiH2]1
0, 5 ± 1, 7 ± 1, 9 ± 1, 11 ± 1

N=CCC(=O)CS < CC1CC(=S)ON1 < C=C(S)C/C=[NH+]\[O-] < ONC1CC(=S)C1 < S[C@@]12C[C@@H](C1)NO2 < [O-]NC1CC(=[SH+])C1
0, 24 ± 1, 45 ± 1, 50 ± 1, 54 ± 1, 92 ± 2

C=CCC(=C=O)CCCl < C=C(CCCl)C1=CCO1 < ClCCC1=C2OCC2C1
0, 16 ± 1, 54 ± 1

C#Cc1ccc[nH]1 < C=C=C1C=CC=N1 < C#CC1=NCC=C1 < C#CC1C=CC=N1
0, 13 ± 1, 17 ± 1, 22 ± 1